Calculated reaction energies (electronic energies, gas phase; products apart; closed-shell steps only; ±0.6 kcal/mol)

COCOC(C)(C)CCO
  COCOCCC(C)(C)O   ΔE = -3.7 kcal/mol
  C=O.COC(C)(C)CCO   ΔE = 18.6 kcal/mol  (loss of formaldehyde)
  C=O.COCOC(C)(C)C   ΔE = 21.8 kcal/mol  (loss of formaldehyde)

C[C@@]1(CN)C[C@H]1Cl
  C/C(Cl)=C(/C)CN   ΔE = -9.3 kcal/mol

CN1CC1OC(=O)Br
  C/N=C/COC(=O)Br   ΔE = -14.6 kcal/mol
  CN1C=C1.O=C(O)Br   ΔE = 58.3 kcal/mol
  C/N=C(/C)OC(=O)Br   ΔE = -22.3 kcal/mol
  C=NC(C)OC(=O)Br   ΔE = -18.9 kcal/mol
  O[C@@]1(Br)CN2C[C@H]2O1   ΔE = 6.4 kcal/mol
  C1=NC1.COC(=O)Br   ΔE = 29.1 kcal/mol

CO/C(N)=N/C(C)(C)O
  COC(=N)N=C(C)C.O   ΔE = 16.6 kcal/mol  (loss of water)
  CN(C(N)=O)C(C)(C)O   ΔE = -16.6 kcal/mol  ([1,3] shift of a group)

[SiH3]SC1=CCCO1
  [SiH3]OCCC=C=S   ΔE = 5.2 kcal/mol
  [SiH3]C1CCOC1=S   ΔE = 0.2 kcal/mol  ([1,3] shift of a group)
  [SiH2]=[S+][C-]1CCCO1   ΔE = 29.6 kcal/mol  ([1,4] hydrogen shift)
  O=C(S[SiH3])C1CC1   ΔE = -6.9 kcal/mol  ([1,3] shift of a group)

C=NC(=O)OCNC
  C=NC.C=NC(=O)O   ΔE = 16.7 kcal/mol
  CN=C=O.CNC=O   ΔE = -8.9 kcal/mol